Lowest calculated barriers found (electronic energies, gas phase; products apart; machine-learned potential, ±0.5 kcal/mol)

Start: CCOC/C(=C\O)OC(C)C
  C=C(C=O)OC(C)C.CCO   reaction energy 4 kcal/mol, Ea = 33 kcal/mol  (loss of ethanol)
  C=C(CO)OC(C)C.CC=O   reaction energy 4 kcal/mol, Ea = 53 kcal/mol  (loss of acetaldehyde)
  C=CC.CCOC/C(O)=C\O   reaction energy 19 kcal/mol, Ea = 67 kcal/mol  (loss of propene)
  CCOC/C(=[C-]\O)[OH+]C(C)C   reaction energy 74 kcal/mol, Ea = 75 kcal/mol  ([1,3] hydrogen shift)

Start: SP1C[C@H]2C[C@H]2S1
  S=PC[C@H]1C[C@H]1S   reaction energy 24 kcal/mol, Ea = 36 kcal/mol
  C[C@H]1C[C@H]1SP=S   reaction energy 4 kcal/mol, Ea = 62 kcal/mol
  CC1C=CP(S)S1   reaction energy -11 kcal/mol, Ea = 73 kcal/mol

Start: O[C@]12CC[C@H](CO1)N2
  O=C1CCC(CO)N1   reaction energy -18 kcal/mol, Ea = 36 kcal/mol
  OCC1CCC(O)=N1   reaction energy -8 kcal/mol, Ea = 46 kcal/mol
  NC1CCC(=O)OC1   reaction energy -11 kcal/mol, Ea = 54 kcal/mol
  CCC1COC(=O)N1   reaction energy -22 kcal/mol, Ea = 77 kcal/mol
  O[C@]12C[CH-][C@H](CO1)[NH2+]2   reaction energy 74 kcal/mol, Ea = 78 kcal/mol  (hydrogen shift)